Isomers, calculated energies in kcal/mol (gas phase, no zero-point energy; best shapes found; from a machine-learned potential, ±0.8 kcal/mol)

COC(CC(F)(F)F)C(=O)O < OC1(O)COC1CC(F)(F)F < COC(CC(F)(F)F)=C(O)O < CO[C@@H]1[C@H](C(F)(F)F)C1(O)O
0.0, 20.6, 22.0, 39.5

NC(Cl)C(Cl)=C(F)F < NC(F)C(F)=C(Cl)Cl < NC1C(F)(F)C1(Cl)Cl
0.0, 2.1, 16.5